Easiest reactions found, calculated (electronic energies, gas phase; products apart; closed-shell steps only; machine-learned potential)

product, reaction energy, barrier (kcal/mol)

# OCC1(F)CCCCN1
F.OCC1=CCCCN1	18.8 ± 0.6	30.1 ± 0.6
O[CH-]C1(F)CCCC[NH2+]1	79.7 ± 0.6	82.4 ± 0.6
C=CCCC(N)(F)CO	20.8 ± 0.6	91.9 ± 0.6
C=O.FC1CCCCN1	29.3 ± 0.6	108.3 ± 0.6

# CC/C(CN)=C(\C)C(C)C
C=C(CC)C(C)=C(C)C.N	11.0 ± 0.7	61.9 ± 0.7

# CNCS[C@@](N)(F)[C@@H](C)O
CNCSC(=N)C(C)O.F	7.8 ± 0.7	36.0 ± 0.7
CC(O)C(=N)F.CNCS	14.2 ± 0.7	49.7 ± 0.7
CNCS[C@H](O)[C@@](C)(N)F	-4.9 ± 0.7	66.8 ± 0.7
CC=O.CNCSC(N)F	18.0 ± 0.7	97.2 ± 0.8

# COCCC1=CC=CC1
COCCC1C=CC=C1	2.2 ± 0.4	29.7 ± 0.4
COCCC1=CCC=C1	-0.1 ± 0.4	29.8 ± 0.4
C=CC1=CC=CC1.CO	12.2 ± 0.4	68.0 ± 0.4
C1=C[C@@H]2COCC[C@@H]1C2	55.9 ± 0.4	79.3 ± 0.4
C1=CCC2(C1)CCOC2	-12.8 ± 0.4	93.6 ± 0.5